Calculated reactions (electronic energies, gas phase; machine-learned potential, ±0.7 kcal/mol)

B1C=C2CC1C([SH:1])=[N:2]C2 → B1C=C2CC1C(=[S:1])[NH:2]C2 ([1,3] hydrogen shift): broken S1–H3; formed N2–H3; barrier 27 kcal/mol

SC1=NC[C:1]2=C[BH:2][CH:3]1C2 → SC1=NC[C@@:1]2(C=[BH:2])C[C@@H:3]12 ([1,3] shift of a group): broken B2–C3; formed C1–C3; barrier 35 kcal/mol

B1C2C[C:3](=[CH:4]1)C[N:2]=C2[SH:1] → B1[C@H]2C[C@@:3]3(C[N:2]3C2=[S:1])[CH2:4]1 (rearrangement): broken S1–H5; formed N2–C3, C4–H5; barrier 64 kcal/mol